Lowest calculated barriers found (electronic energies, gas phase; products apart)

reaction, reaction energy, barrier (kcal/mol)
C/[N+]([O-])=C\CCl>>C=C[N+](=C)[O-].Cl  17 ± 1  36 ± 1
C/[N+]([O-])=C\CCl>>CN(O)[C]CCl  24 ± 1  50 ± 1
C/[N+]([O-])=C\CCl>>[CH2-]/[N+](O)=C\CCl  27 ± 1  53 ± 1
C/[N+]([O-])=C\CCl>>CN(O)/C=C/Cl  2 ± 1  74 ± 1
C/[N+]([O-])=C\CCl>>CN(O)/C=C\Cl  4 ± 1  78 ± 1
C/[N+]([O-])=C\c1ccc(C(F)(F)F)cc1>>CN(O)[C]c1ccc(C(F)(F)F)cc1  25 ± 1  48 ± 1
C/[N+]([O-])=C\c1ccc(C(F)(F)F)cc1>>C=[N+](O)[CH-]c1ccc(C(F)(F)F)cc1  27 ± 1  52 ± 1
C/[N+]([O-])=C\c1ccc(C(F)(F)F)cc1>>CO/N=C/c1ccc(C(F)(F)F)cc1  -6 ± 1  67 ± 1
C/[N+]([O-])=C\c1ccc(C(F)(F)F)cc1>>C[N+]1(c2ccc(C(F)(F)F)cc2)[CH-]O1  68 ± 1  102 ± 1
C/C=[N+](/C)[O-]>>C=CN(C)O  8 ± 1  36 ± 1
C/C=[N+](/C)[O-]>>[CH2-]/[N+](O)=C/C  38 ± 1  55 ± 1
C/C=[N+](/C)[O-]>>C/C=N\OC  0 ± 1  74 ± 1
C/C=[N+](/C)[O-]>>[CH]N(C)OC  44 ± 1  92 ± 1
Cc1ccc(/C=[N+](\C)[O-])cc1>>Cc1ccc(C2ON2C)cc1  7 ± 1  40 ± 2
Cc1ccc(/C=[N+](\C)[O-])cc1>>Cc1ccc([C]N(C)O)cc1  26 ± 1  48 ± 1
Cc1ccc(/C=[N+](\C)[O-])cc1>>CO/N=C/c1ccc(C)cc1  -6 ± 1  68 ± 1
Cc1ccc(/C=[N+](\C)[O-])cc1>>CC1=CC2=C(C=C1)C2N(C)O  52 ± 1  80 ± 1
C/[N+]([O-])=C\Br>>CN(O)[C]Br  16 ± 1  43 ± 1
C/[N+]([O-])=C\Br>>CN1OC1Br  5 ± 1  44 ± 1
C/[N+]([O-])=C\Br>>[CH2-]/[N+](O)=C\Br  31 ± 1  54 ± 1
C/[N+]([O-])=C\Br>>CO/N=C/Br  -4 ± 1  70 ± 1
C/[N+]([O-])=C\Br>>C=[N+]([O-])CBr  -1 ± 1  75 ± 1
C/[N+]([O-])=C/O>>CN(O)C=O  -10 ± 1  3 ± 1
C/[N+]([O-])=C/O>>C=NC=O.O  -21 ± 1  57 ± 1
C/[N+]([O-])=C/O>>CNO.[C-]#[O+]  3 ± 1  75 ± 1
C/[N+]([O-])=C/CCO>>C=CN(C)O.C=O  28 ± 1  36 ± 1
C/[N+]([O-])=C/CCO>>[CH2-]/[N+](O)=C/CCO  36 ± 1  58 ± 1
C/[N+]([O-])=C/CCO>>C=CN(C)OCO  10 ± 1  62 ± 1
C/[N+]([O-])=C/CCO>>CN1OCCC1O  -3 ± 1  71 ± 1
C/[N+]([O-])=C/Oc1ccccc1>>CN(C=O)Oc1ccccc1  -21 ± 1  30 ± 1
C/[N+]([O-])=C/Oc1ccccc1>>[CH2-]/[N+](O)=C/Oc1ccccc1  36 ± 1  55 ± 1
C/[N+]([O-])=C/Oc1ccccc1>>CC(N=O)Oc1ccccc1  -2 ± 1  57 ± 1